Easiest reactions found, calculated (gas phase, electronic energies; relative to separate molecules; machine-learned potential, ±0.8 kcal/mol)

Cn1cccc1O.O=C1[C@@H]2C(=S)[C@H]12
  CN1C=C[C@@H](S[C@@H]2[C@H]3C(=O)[C@@H]23)C1=O   reaction energy -26.5 kcal/mol; barrier 19.6 kcal/mol  (addition)
CNC(C)(/C=N\C#N)CO
  CN1[C@@H](N=C=N)[C@]1(C)CO   reaction energy +15.2 kcal/mol; barrier 47.8 kcal/mol